Computed reactions, easiest found (gas phase, electronic energies; from a machine-learned potential)

Start: C=C1OC[C@@H]2[C@@H](C)[C@]12Cl

| product | barrier (kcal/mol) | reaction energy (kcal/mol) |
|---|---|---|
| C=C1OCC=C1C(C)Cl | 52.8 ± 2.1 | -12.4 ± 0.6 |
| C=CC1COC(C)=C1Cl | 67.6 ± 0.6 | -5.0 ± 0.6 |
| CC1=C(Cl)C(C)C=CO1 | 70.7 ± 0.7 | -15.0 ± 0.6 |
| C[C@H]1C(Cl)=C2C[C@@H]1CO2 | 83.2 ± 2.1 | 58.0 ± 2.1 |
| C#C[C@@]1(Cl)[C@H](C)[C@H]1CO | 86.2 ± 0.6 | 29.1 ± 0.6 |